Calculated reactions (electronic energies, gas phase; products apart; from a machine-learned potential)

C=[C:1]=C[O:2][C:3](=S)N=[O:4] → C=[C:1](C=[O:2])[O:4]N=[C:3]=S ([3,3] sigmatropic shift): broken O2-C3; formed C1-O4; energy change -36.6 ± 0.6 kcal/mol   activation energy 26.9 ± 2.1 kcal/mol

C=[C:1]=COC(=S)N=[O:2] → C=[C:1]1C=[O+]C([S-])=N[O:2]1 (ring closure (ring of 6)): formed C1-O2; energy change +0.4 ± 2.1 kcal/mol   activation energy 27.4 ± 2.1 kcal/mol

O=NC([O:3][CH:2]=C=[CH2:1])=[S:4] → O=NC(=[O:3])[S:4][CH2:1]C#[CH:2] ([3,3] sigmatropic shift): broken C2-O3; formed C1-S4; energy change -15.1 ± 2.1 kcal/mol   activation energy 29.0 ± 2.1 kcal/mol


C=C[CH:1]1N[NH:4][N:3]=[N:2]1 → C=C[CH-:1][NH+]=[NH:4].[N:2]#[N:3] (retro-[3+2] cycloaddition): broken C1-N2, N3-N4; energy change -32.7 ± 0.5 kcal/mol   activation energy 7.4 ± 0.5 kcal/mol

C=[CH:1][CH:2]1N=N[NH:3]N1 → C=[CH2:1].n1n[n:3][nH][cH:2]1 (loss of ethylene): broken C1-C2, N3-H4; formed C1-H4; energy change -13.1 ± 0.5 kcal/mol   activation energy 59.4 ± 0.5 kcal/mol